Lowest calculated barriers found (gas phase, electronic energies; products apart; closed-shell steps only; machine-learned potential)

{"reactant": "CC(N)(O)C(=O)CON", "reactions_kcal_mol": [{"product": "CC(=O)C(=O)CON.N", "barrier": 43.7, "reaction_energy": 12.4, "error": 0.6, "type": "loss of ammonia"}, {"product": "CC(N)(O)C(=O)C=O.N", "barrier": 56.5, "reaction_energy": -24.8, "error": 0.7, "type": "loss of ammonia"}, {"product": "CC(=N)C(=O)CON.O", "barrier": 58.2, "reaction_energy": 16.7, "error": 0.6, "type": "loss of water"}, {"product": "C[C@@]1(O)N[C@]1(O)CON", "barrier": 67.1, "reaction_energy": 24.8, "error": 0.6}, {"product": "CC(N)(O)/C(O)=C\\ON", "barrier": 74.1, "reaction_energy": 14.2, "error": 0.6, "type": "[1,3] hydrogen shift"}]}

---

{"reactant": "CNC#CNO", "reactions_kcal_mol": [{"product": "CNC(O)=C=N", "barrier": 34.0, "reaction_energy": -46.6, "error": 0.5, "type": "[1,3] shift of a group"}, {"product": "CN=C=C=N.O", "barrier": 36.5, "reaction_energy": -24.0, "error": 0.4, "type": "loss of water"}, {"product": "C=[NH+]/[C-]=C/NO", "barrier": 46.9, "reaction_energy": 20.1, "error": 0.4, "type": "[1,4] hydrogen shift"}, {"product": "C[NH+]=C=CN[O-]", "barrier": 51.0, "reaction_energy": -5.0, "error": 0.4, "type": "[1,3] hydrogen shift"}, {"product": "CN[C]/C=N\\O", "barrier": 53.2, "reaction_energy": -6.0, "error": 0.5, "type": "[1,2] hydrogen shift"}]}

---

{"reactant": "C/C(F)=C1\\CSC=N1", "reactions_kcal_mol": [{"product": "CC1(F)C/C1=N\\C=S", "barrier": 62.5, "reaction_energy": 43.1, "error": 0.6, "type": "[1,5] shift of a group"}, {"product": "F[C@@H]1C[C@]12CSC=N2", "barrier": 74.9, "reaction_energy": 12.9, "error": 0.6}]}

---

{"reactant": "C=NC(C)(C=O)CN", "reactions_kcal_mol": [{"product": "C/N=C(/C)C=O.C=N", "barrier": 47.1, "reaction_energy": 22.9, "error": 0.6}, {"product": "C#N.C/C(=C\\O)CN", "barrier": 47.9, "reaction_energy": 9.4, "error": 0.6, "type": "loss of hydrogen cyanide"}, {"product": "CC1(C=O)CNCN1", "barrier": 54.0, "reaction_energy": -11.8, "error": 0.6}, {"product": "C=C(C=O)CN.C=N", "barrier": 71.5, "reaction_energy": 18.9, "error": 0.6}, {"product": "C=N.C=NC(C)C=O", "barrier": 92.0, "reaction_energy": 23.7, "error": 0.6}]}

---

{"reactant": "C=COC=C=C(C)[SiH3]", "reactions_kcal_mol": [{"product": "C#CC(C)([SiH3])CC=O", "barrier": 34.0, "reaction_energy": -13.8, "error": 0.6, "type": "[3,3] sigmatropic shift"}, {"product": "C#CC(C)[SiH3].C=C=O", "barrier": 53.8, "reaction_energy": 6.3, "error": 0.6, "type": "loss of ketene"}, {"product": "CC(=[SiH2])C1=COCC1", "barrier": 64.4, "reaction_energy": -16.8, "error": 2.1}, {"product": "C#CC(=C)[SiH3].C=CO", "barrier": 74.9, "reaction_energy": 14.7, "error": 0.6}, {"product": "C=C([SiH3])C1=COCC1", "barrier": 80.5, "reaction_energy": -33.5, "error": 2.1}, {"product": "C#C.CC([SiH3])=C=CO", "barrier": 84.3, "reaction_energy": 32.3, "error": 0.6, "type": "loss of acetylene"}]}

---

{"reactant": "CCC1=C=CCBO1", "reactions_kcal_mol": [{"product": "B=O.C=CC#CCC", "barrier": 19.0, "reaction_energy": -5.0, "error": 0.6, "type": "retro-[4+2] cycloaddition"}, {"product": "C=C1OBCC=C1C", "barrier": 63.9, "reaction_energy": -46.1, "error": 2.1, "type": "[1,3] shift of a group"}, {"product": "CCC#CCCB=O", "barrier": 65.1, "reaction_energy": -37.8, "error": 0.6}]}

---

{"reactant": "C[Si](C)([SiH3])CC#CF", "reactions_kcal_mol": [{"product": "C[Si]1(C)C/C(=C/F)[SiH2]1", "barrier": 41.2, "reaction_energy": -35.5, "error": 0.6}, {"product": "C=C=C(F)[Si](C)(C)[SiH3]", "barrier": 45.2, "reaction_energy": -13.4, "error": 0.6, "type": "[1,3] shift of a group"}]}

---

{"reactant": "CCC1(N=O)CC1(C)C", "reactions_kcal_mol": [{"product": "C=C(C)C/C(CC)=N\\O", "barrier": 25.2, "reaction_energy": -20.4, "error": 0.6}, {"product": "CCC1=NOCC1(C)C", "barrier": 33.9, "reaction_energy": -31.2, "error": 2.1, "type": "[1,3] shift of a group"}]}